Computed reactions, easiest found (electronic energies, gas phase; reactants and products apart; closed-shell steps only)

product, barrier, reaction energy (kcal/mol)

# CC1(N)CN=CO1
CC(=N)C/N=C\O	33.8 ± 0.5	+9.6 ± 0.5
CC1(N)CN1C=O	34.2 ± 0.5	+21.2 ± 0.5  ([1,3] shift of a group)
C.N=C1CN=CO1	94.7 ± 2.1	+15.3 ± 0.5  (loss of methane)
C/N=C\OC(C)=N	103.5 ± 0.5	+15.1 ± 0.5

---

# C#CC1=CC=NS1.O=C=C(N=O)N1C=NO1
C#CC1=CC(C(=O)/C(=N\O)N2C=NO2)=NS1	30.7 ± 1.1	-40.4 ± 1.1  (addition)
C#C[C@@]12C=CN(S1)C(=O)[C@@]2(N=O)N1C=NO1	38.3 ± 1.2	+15.6 ± 1.1  ([4+2] cycloaddition)

---

# CC[C@@]1(N)[C@H](C)[C@@]1(C)O
CCC(=N)C(C)(O)CC	60.5 ± 2.1	-14.4 ± 0.6
CCC(N)(CC)C(C)=O	67.1 ± 0.7	-20.2 ± 0.6
C=C1[C@@H](C)[C@]1(N)CC.O	77.1 ± 0.7	+25.0 ± 0.6  (loss of water)
CCC(=N)[C@H](C)[C@@H](C)O	82.4 ± 0.6	-15.7 ± 0.6